Calculated relative energies of isomers, kcal/mol (gas phase, no zero-point energy; best shapes found; from a machine-learned potential, ±0.4 kcal/mol)

CC(=O)OC1CCCC1=O < CC(=O)OC1CCC=C1O < CC(=O)OC1=C(O)CCC1 < C=C(O)OC1CCCC1=O < CC1(O)OC2=C(CCC2)O1 < C=CC/C(O)=C/OC(C)=O < C=CC(OC(C)=O)C(=C)O < CCCC(=C=O)OC(C)=O < C=C1O[C@H]2CCC[C@]2(O)O1
0.0, 5.3, 8.4, 24.6, 25.3, 27.4, 28.3, 28.6, 35.0